Computed reactant, transition state and product (gas phase, no zero-point energy; ±1.8 kJ/mol)

C#CC(=O)NS → C#C/C(O)=N\S ([1,3] hydrogen shift)

9
reactant, positions in Å
C 0.243 2.125 0.699
C -0.276 1.084 0.385
C -1.011 -0.112 0.003
O -2.209 -0.114 -0.170
N -0.261 -1.253 -0.162
S 1.388 -1.421 0.135
H 0.707 3.039 0.980
H -0.797 -2.068 -0.413
H 1.842 -1.148 -1.099

9
transition state, 181 kJ/mol above the reactant
C 0.163 2.182 0.765
C -0.286 1.119 0.423
C -0.786 -0.150 0.016
O -2.018 -0.408 -0.217
N -0.108 -1.261 -0.195
S 1.543 -1.505 0.099
H 0.549 3.124 1.068
H -1.394 -1.551 -0.430
H 1.961 -1.417 -1.173

9
product, 31 kJ/mol relative to the reactant
C 0.165 1.951 1.166
C -0.267 0.996 0.574
C -0.662 -0.180 -0.138
O -1.994 -0.280 -0.337
N 0.116 -1.090 -0.575
S 1.780 -0.909 -0.299
H 0.526 2.801 1.694
H -2.134 -1.103 -0.819
H 2.097 -2.053 -0.909

Bond lengths, start to saddle to product (Å; atoms in order): N5–H8 1.01, 1.34, 2.26; O4–H8 2.42, 1.32, 0.96